Computed reactions, easiest found (electronic energies, gas phase; relative to separate molecules; products apart, ions in contact; closed-shell steps only)

N[C@]12CS[C@H]1SCC2=O
→ C=[S+]C1SCC([O-])=C1N: Ea = 46.7 ± 2.1 kcal/mol   reaction energy 43.0 ± 2.1 kcal/mol  (ring opening)
→ C=C(N)C(=O)CSC=S: Ea = 64.8 ± 2.1 kcal/mol   reaction energy 9.2 ± 0.7 kcal/mol
→ NC1(C=S)CSCC1=O: Ea = 73.6 ± 0.6 kcal/mol   reaction energy 4.8 ± 0.6 kcal/mol
→ N[C@]12CS[C@H]1SC=C2O: Ea = 78.7 ± 0.6 kcal/mol   reaction energy 8.5 ± 0.6 kcal/mol  ([1,3] hydrogen shift)
→ N=C1CSCSCC1=O: Ea = 91.5 ± 0.7 kcal/mol   reaction energy 3.2 ± 0.6 kcal/mol
→ CSC1SCC(=O)C1=N: Ea = 93.7 ± 0.6 kcal/mol   reaction energy 1.1 ± 0.6 kcal/mol
→ CC1(N)C(=O)CSC1=S: Ea = 106.5 ± 2.1 kcal/mol   reaction energy -7.5 ± 0.6 kcal/mol

* * *

CSC(O)(CON)NN
→ CS.NNC(=O)CON: Ea = 35.4 ± 0.6 kcal/mol   reaction energy -2.5 ± 0.6 kcal/mol  (loss of methanethiol)
→ CS.N/N=C(\O)CON: Ea = 38.1 ± 0.6 kcal/mol   reaction energy 8.2 ± 0.6 kcal/mol  (loss of methanethiol)
→ CS/C(CON)=[NH+]/[NH-].O: Ea = 48.0 ± 0.6 kcal/mol   reaction energy 26.2 ± 0.6 kcal/mol  (loss of water)
→ CSC(=O)CON.NN: Ea = 70.1 ± 0.6 kcal/mol   reaction energy 7.6 ± 0.6 kcal/mol

* * *

N/C(CCP)=C(\S)Br
→ NC(Br)(C=S)CCP: Ea = 39.7 ± 0.6 kcal/mol   reaction energy -1.4 ± 0.6 kcal/mol
→ N[C@]1([C@H](S)Br)CCP1: Ea = 48.2 ± 2.1 kcal/mol   reaction energy 2.4 ± 0.6 kcal/mol
→ Br.NC(=C=S)CCP: Ea = 51.1 ± 0.6 kcal/mol   reaction energy 26.8 ± 0.6 kcal/mol  (loss of hydrogen bromide)
→ C=C/C(N)=C(/S)Br.P: Ea = 75.1 ± 0.6 kcal/mol   reaction energy 24.0 ± 0.6 kcal/mol
→ CCP.N=C=C(S)Br: Ea = 108.1 ± 0.6 kcal/mol   reaction energy 36.7 ± 0.6 kcal/mol

* * *

C#COC1=C2CCCC21
→ C#CO[C]C1=CCCC1: Ea = 17.8 ± 0.4 kcal/mol   reaction energy 2.3 ± 0.4 kcal/mol  (ring opening)
→ C#C.O=C1C2=CCCC12: Ea = 54.6 ± 0.4 kcal/mol   reaction energy -2.1 ± 0.4 kcal/mol  (loss of acetylene)

* * *

CO[C@H]1CC[C@]12CCCC2=O
→ COCC/C=C1/CCCC1=O: Ea = 67.0 ± 0.7 kcal/mol   reaction energy -1.0 ± 0.4 kcal/mol

* * *

CN(C)OSN.O=C1N=CC1Br
→ CN(C)[C@]1([O-])N=C[C@H]1Br.N[S+]=O: Ea = 13.9 ± 0.9 kcal/mol   reaction energy 8.9 ± 2.2 kcal/mol  (substitution at nitrogen)